Calculated reactions, lowest barriers found (electronic energies, gas phase; products apart; machine-learned potential, ±0.7 kcal/mol)

# C=C[C@H](O)C[C@](N)(F)ON
  C=CC(O)CC(=N)ON.F   activation energy 30.2 kcal/mol; ΔE 11.6 kcal/mol
  C=CC(O)/C=C(\N)ON.F   activation energy 40.1 kcal/mol; ΔE 22.6 kcal/mol
  C=CC(O)CC(=N)F.NO   activation energy 54.4 kcal/mol; ΔE 20.6 kcal/mol
  C[C@@H]1N[C@@](F)(ON)C[C@H]1O   activation energy 62.0 kcal/mol; ΔE -11.4 kcal/mol
  C[C@H]1O[C@@H]1C[C@](N)(F)ON   activation energy 68.7 kcal/mol; ΔE 7.8 kcal/mol